Calculated reactions, lowest barriers found (gas phase, no zero-point energy; relative to separate molecules; ±0.8 kcal/mol)

reaction, reaction energy, barrier (kcal/mol)
BC.Cc1ccccn1 >> CBC1C=NC(C)=CC1  -0.8  14.1
BC.Cc1ccccn1 >> CBC1C=C(C)N=CC1  -1.6  19.2
BC.Cc1ccccn1 >> CB[C@H]1C=C[C@H](C)N=C1  -0.2  29.9
BC.Cc1ccccn1 >> CBC1C=CCC(C)=N1  -2.8  35.5
BC.Cc1ccccn1 >> CBC1(C)C=CCC=N1  0.9  38.4
BC.Cc1ccccn1 >> CBC1C=CNC(C)=C1  -3.6  56.2
CC(=O)Nc1ccccn1.CN=[N+]=[N-] >> CC(=O)N[C@]12N=CC=C[C@H]1N(C)N=N2  8.0  34.2
CC(=O)Nc1ccccn1.CN=[N+]=[N-] >> CN1N=NC(C)(Nc2ccccn2)O1  28.4  51.4
C/N=C/C1CN1.C=C1C=CN1 >> C=N[C@@H]([C@H]1CC(=C)N1)[C@@H]1CN1  -29.5  29.7
C/N=C/C1CN1.C=C1C=CN1 >> CN1[C@H]([C@@H]2CN2)CC2=C[C@@H]1N2  12.3  31.2
C/N=C/C1CN1.C=C1C=CN1 >> CN1[C@H]2C=C(C[C@H]1[C@H]1CN1)N2  13.9  40.1
C/N=C/C1CN1.C=C1C=CN1 >> C/N=C/[C@H]1CN1C[C@H]1C=CN1  -18.0  55.8
C#N.CC(=O)c1ccccn1 >> CC(=O)C1=N[C@H]2C=C[C@@H]1C=N2  15.2  38.6
C#N.CC(=O)c1ccccn1 >> CC(=O)[C@@]12C=C[C@@H](C=N1)C=N2  18.4  40.1
C#N.CC(=O)c1ccccn1 >> CC(=O)C1=N[C@H]2C=C[C@@H]1N=C2  16.3  40.5
C#N.CC(=O)c1ccccn1 >> CC(=O)[C@]12C=C[C@H](C=N1)N=C2  19.2  40.8
C#N.CC(=O)c1ccccn1 >> CC1=C2N=CC=CC2N=CO1  14.2  43.7
C#N.CC(=O)c1ccccn1 >> C/C(O)=C1\N=CC=CC1C#N  13.2  45.8
C#N.CC(=O)c1ccccn1 >> [C-]#[N+]C(C)(O)c1ccccn1  5.1  47.1
C#N.CC(=O)c1ccccn1 >> CC(=O)C1(C#N)C=CCC=N1  12.5  53.6